Lowest calculated barriers found (electronic energies, gas phase; reactants and products apart; closed-shell steps only)

CC/C(OC)=C(\C)SC

| product | barrier (kJ/mol) | reaction energy (kJ/mol) | kind |
|---|---|---|---|
| CC/C([O-])=C(\C)[S+](C)C | 224 ± 9 | 44 ± 3 | [1,4] shift of a group |
| CCC(=O)C(C)(C)SC | 306 ± 9 | -116 ± 3 | [1,3] shift of a group |
| C.C=C(OC)C(=C)SC | 334 ± 9 | 65 ± 3 | loss of methane |
| CC=C=C(C)SC.CO | 334 ± 3 | 107 ± 3 | loss of methanol |
| C=C=C(CC)OC.CS | 335 ± 3 | 143 ± 3 | loss of methanethiol |

---

CCP1NCS1.NOC(O)(O)F

| product | barrier (kJ/mol) | reaction energy (kJ/mol) | kind |
|---|---|---|---|
| CCP(O)[NH2+]C[S-].NOC(=O)F | 67 ± 4 | 52 ± 4 |  |

---

C=C(C)C(C)=C=C(S)CO

| product | barrier (kJ/mol) | reaction energy (kJ/mol) | kind |
|---|---|---|---|
| C=C(C)/C(C)=C/C1(S)CO1 | 187 ± 3 | 4 ± 3 |  |
| C/C(C#CS)=C(\C)CCO | 302 ± 9 | 12 ± 3 | [1,5] shift of a group |
| CC1=C=C(S)COCC1C | 313 ± 3 | 32 ± 3 |  |
| C=C(C)C(C)C1=C(S)CO1 | 327 ± 3 | 12 ± 3 |  |

---

C/C=C/C1=NNCS1

| product | barrier (kJ/mol) | reaction energy (kJ/mol) | kind |
|---|---|---|---|
| C=[NH+]/N=C([S-])/C=C/C | 129 ± 2 | 67 ± 2 | ring opening |
| C/C=C/C1[N-][NH+]=CS1 | 265 ± 2 | 120 ± 2 | hydrogen shift |
| C/C=C/C1=[NH+][N-]CS1 | 274 ± 3 | 96 ± 2 | [1,2] hydrogen shift |
| C=C/C=C1\NNCS1 | 309 ± 2 | 66 ± 2 | [1,5] hydrogen shift |
| CC=C=C1NNCS1 | 336 ± 2 | 136 ± 2 | [1,3] hydrogen shift |
| CC=C=C=NNCS | 350 ± 2 | 200 ± 2 |  |
| CC/C=C1/N=NCS1 | 397 ± 2 | 14 ± 2 | [1,5] hydrogen shift |

---

CC/C=C/N(C)OC

| product | barrier (kJ/mol) | reaction energy (kJ/mol) | kind |
|---|---|---|---|
| C=O.CCC/C=N\C | 144 ± 3 | -86 ± 2 | loss of formaldehyde |
| CCC(C)/C=[N+](/C)[O-] | 211 ± 9 | -66 ± 2 | [1,4] shift of a group |
| C=N/C=C/CC.CO | 256 ± 2 | -74 ± 2 | loss of methanol |

---

N=NC(=N)OCN

| product | barrier (kJ/mol) | reaction energy (kJ/mol) | kind |
|---|---|---|---|
| C=N.N=NC(N)=O | 105 ± 2 | 7 ± 2 |  |
| N#N.N[C]OCN | 119 ± 2 | -121 ± 2 | loss of nitrogen |
| N=C=NN.NC=O | 236 ± 2 | 0 ± 2 |  |

---

CCOC(C)=O

| product | barrier (kJ/mol) | reaction energy (kJ/mol) | kind |
|---|---|---|---|
| C=C.CC(=O)O | 224 ± 1 | 75 ± 1 | loss of ethylene |
| C=C(O)OCC | 308 ± 1 | 108 ± 1 | [1,3] hydrogen shift |
| C=C=O.CCO | 321 ± 1 | 173 ± 1 | loss of ethanol |
| C=O.CC(C)=O | 408 ± 1 | 132 ± 1 | loss of formaldehyde |
| CC=O.C[C]O | 444 ± 1 | 339 ± 1 | loss of acetaldehyde |
| CCOC.[C-]#[O+] | 465 ± 1 | 123 ± 1 | loss of carbon monoxide |
| C1CO1.CC=O | 489 ± 1 | 237 ± 1 | loss of acetaldehyde |

---

C=N[C@]1(CC)ONC[C@H]1O

| product | barrier (kJ/mol) | reaction energy (kJ/mol) | kind |
|---|---|---|---|
| C/C=C1\ONCC1O.C=N | 279 ± 3 | 97 ± 3 |  |